Partners for COC(=O)C1=CC1: lowest computed barriers found (gas phase, no zero-point energy; relative to separate molecules)

hydrogen bromide: COC(O)(Br)C1=CC1, barrier 67 ± 2 kJ/mol, ΔE +21 ± 3 kJ/mol
dimethylborane: COC(=O)[C@@H]1C[C@H]1B(C)C, barrier 10 ± 3 kJ/mol, ΔE -286 ± 3 kJ/mol
methanol: COC(=O)[C@@H]1C[C@H]1OC, barrier 130 ± 2 kJ/mol, ΔE -195 ± 2 kJ/mol
hydroxyborane: COC(OBO)=C1CC1, barrier 64 ± 3 kJ/mol, ΔE -221 ± 3 kJ/mol
hydrogen cyanide: COC(=O)C1(C=N)C=C1, barrier 122 ± 3 kJ/mol, ΔE -59 ± 3 kJ/mol
water: COC(O)(O)C1=CC1, barrier 193 ± 1 kJ/mol, ΔE +18 ± 1 kJ/mol
pyrrole: COC(=O)C1(C2C=CN=C2)CC1, barrier 160 ± 4 kJ/mol, ΔE -156 ± 4 kJ/mol
trimethylamine: COC(=O)C1([N+](C)(C)C)[CH-]C1, barrier 70 ± 3 kJ/mol, ΔE +48 ± 3 kJ/mol
hydrazine: COC(=O)C1([NH2+]N)[CH-]C1, barrier 87 ± 3 kJ/mol, ΔE +58 ± 3 kJ/mol
cyclopentadiene: COC(=O)[C@@]12C[C@@H]1[C@@H]1C=C[C@H]2C1, barrier 18 ± 2 kJ/mol, ΔE -219 ± 2 kJ/mol